[3+2] cycloaddition, calculated (electronic energies, gas phase; relative to separate molecules; ±0.8 kcal/mol)

reaction energy, barrier in kcal/mol
C=[O+][O-].Cc1ccc(CCl)cc1 → CC1=CC=C(CCl)[C@H]2OOC[C@@H]12: -35, 4
ClCc1ccccc1.O=[O+][O-] → ClCC1=CC=C[C@H]2OOO[C@@H]12: -24, 14
C=CCCCl.C=[N+]=[N-] → ClCCC1CCN=N1: -39, 15
C#[N+][O-].ClCc1ccncc1 → ClCC1=CC=N[C@H]2ON=C[C@@H]12: -15, 22
N#Cc1ccc(CCl)cc1.[N-]=[N+]=N → N#CC1=CC=C(CCl)[C@H]2NN=N[C@@H]12: 9, 35
C#N.O=[N+]([O-])CCl → ClCN1OC=NO1: 23, 41